Calculated reactions (gas phase, no zero-point energy; relative to separate molecules; from a machine-learned potential)

reactant: C[NH:3]C.N#C/[CH:2]=[CH:1]\CO
product: C[N:3](C)[CH:2](C#N)[CH2:1]CO
bonds: broken N3–H4; formed C1–H4, C2–N3
barrier: 46 ± 1 kcal/mol

* * *

reactant: CC(=O)/[CH:1]=[CH:2]/C#N.C[NH:3]C
product: CC(=O)[CH:1]([CH2:2]C#N)[N:3](C)C
bonds: broken N3–H4; formed C1–N3, C2–H4
barrier: 33 ± 1 kcal/mol

reactant: CC(/C=[CH:1]/C#N)=[O:2].CN[CH3:3]
product: CN[CH2:3][O:2]/C(C)=C\[CH2:1]C#N
bonds: broken C3–H4; formed C1–H4, O2–C3
barrier: 44 ± 1 kcal/mol

reactant: CC(/C=[CH:1]/C#N)=[O:2].CN[CH3:3]
product: CN[CH2:3][CH:1](C#N)/C=C(/C)[OH:2]
bonds: broken C3–H4; formed C1–C3, O2–H4
barrier: 46 ± 2 kcal/mol

reactant: C[C:2](=O)/[CH:1]=C/C#N.C[NH:3]C
product: C[C:2](=O)[N:3](C)C.N#CC=[CH2:1]
bonds: broken C1–C2, N3–H4; formed C1–H4, C2–N3
barrier: 51 ± 1 kcal/mol